Loss of hydrogen sulfide: 10 computed examples (gas phase, no zero-point energy; products apart; closed-shell steps only)

reaction energy, barrier in kJ/mol
NCCOC(=O)S | O=C1NCCO1.S | -3 ± 2 | 150 ± 2
C/C=C1\NNC1(C)S | C/C=C1\NN=C1C.S | 54 ± 2 | 188 ± 2
CCC/C(C=S)=N/C(F)S | CCCC(=C=S)/N=C/F.S | 70 ± 3 | 197 ± 3
C=C=C(C(C)N)N(S)PCS | C=C=C(/N=P/CS)C(C)N.S | 21 ± 3 | 203 ± 9
O[C@@H]1C=C[C@@H](S)C1 | OC1=CC=CC1.S | 57 ± 2 | 206 ± 2
CC1=C(CS)CC=CC1(N)Cl | C=C1CC=CC(N)(Cl)C1=C.S | 106 ± 3 | 253 ± 3
CCC(CC(C)S)=C(C)C | C/C=C/C(CC)=C(C)C.S | 76 ± 3 | 288 ± 3
CCCC(C)CCS | C=CC(C)CCC.S | 83 ± 2 | 307 ± 2
CO[SiH2]C(O)(F)CCS | C=CC(O)(F)[SiH2]OC.S | 91 ± 3 | 311 ± 3
C[C@@H](Cl)[C@H](S)[C@H](P)Cl | C/C(Cl)=C\C(P)Cl.S | 86 ± 2 | 316 ± 9